Computed reactions, easiest found (gas phase, electronic energies; relative to separate molecules; closed-shell steps only; from a machine-learned potential)

C=C=C1OCOCC1SC
  CC#CC(COC=O)SC   ΔE = -18.4 ± 0.7 kcal/mol, Ea = 69.7 ± 0.7 kcal/mol
  C=C1COCC(SC)C1=O   ΔE = -32.2 ± 0.7 kcal/mol, Ea = 71.3 ± 0.7 kcal/mol  ([1,3] shift of a group)

---

C/C=C(/C)N=N.C1OC2NN=C12
  C/C=C(/C)[N+](=N)[C@]12CO[C@H]1N[N-]2   ΔE = -9.3 ± 2.2 kcal/mol, Ea = 10.7 ± 0.9 kcal/mol  (addition)